Calculated relative energies of isomers, kcal/mol (electronic energies, gas phase; best shapes found; machine-learned potential)

| isomer | energy |
|---|---|
| NC(=O)CC(=O)OCCCl | 0.0 |
| N=C(O)CC(=O)OCCCl | 12.8 ± 0.7 |
| O=C1CC(O)(OCCCl)N1 | 28.9 ± 0.7 |

---

| isomer | energy |
|---|---|
| C=CCCC(=O)OC | 0.0 |
| COC1(O)CC=CC1 | 8.9 ± 0.3 |
| COC1CCC=CO1 | 12.2 ± 0.3 |
| COC1=CCC(C)O1 | 14.3 ± 0.3 |
| C=CC/C=C(/O)OC | 28.9 ± 0.3 |
| C=CCOC(=C)OC | 36.4 ± 0.3 |

---

| isomer | energy |
|---|---|
| CS(=O)c1ccc(CCl)o1 | 0.0 |
| C=C1C=CC(Cl)(S(C)=O)O1 | 8.1 ± 0.7 |
| O=S1CC12C=CC(CCl)O2 | 12.9 ± 0.7 |
| CSC1=CC(C=O)(CCl)O1 | 13.2 ± 0.7 |
| [CH2-][S+](O)c1ccc(CCl)o1 | 29.0 ± 0.7 |
| CS(=O)/C(O)=C/C=C=CCl | 34.3 ± 0.7 |

---

| isomer | energy |
|---|---|
| CC[C@H](C)[Si@@H](N)OC | 0.0 |
| CC[C@H](C)[Si@H](N)OC | 0.2 ± 0.6 |
| CCC(C)(O)[SiH2]NC | 42.1 ± 0.6 |
| CCC(C)(OC)[SiH2]N | 44.3 ± 0.6 |

---

| isomer | energy |
|---|---|
| C/C(O)=C/C(=O)OCC#N | 0.0 |
| CC(=O)CC(=O)OCC#N | 3.6 ± 0.7 |
| C/C(O)=C\C(=O)OCC#N | 7.9 ± 0.7 |
| CC1=CC(=O)OCC(=N)O1 | 12.7 ± 0.7 |
| C=C(O)CC(=O)OCC#N | 14.8 ± 0.7 |
| CC1(O)CC(=O)OC=C=N1 | 45.6 ± 0.7 |
| C=C=NOC(=O)CC(C)=O | 62.8 ± 0.7 |

---

| isomer | energy |
|---|---|
| [C-]#[N+]C(C)(C)C(C)C=S | 0.0 |
| C=C/N=C(\C)C(C)C=S | 1.6 ± 0.6 |
| C=C/N=C(/C)C(C)C=S | 2.8 ± 0.6 |
| C[C@@H]1CSN2C=C[C@]12C | 4.6 ± 0.7 |
| C/C=C/SC1CC(C)=N1 | 5.2 ± 0.6 |
| C[C@H](C=S)[C@@]1(C)CC=N1 | 7.0 ± 0.6 |

---

| isomer | energy |
|---|---|
| N/C(NC=S)=C(/O)Cl | 0.0 |
| NC(N)(C=S)C(=O)Cl | 0.3 ± 0.6 |
| N[C@]1(C(=O)Cl)N[C@@H]1S | 9.8 ± 0.6 |

---

| isomer | energy |
|---|---|
| CC(C)c1ccc(Cl)o1 | 0.0 |
| CC(C)=C/C=C\C(=O)Cl | 1.4 ± 0.6 |
| CC(C)=C1C=CC(Cl)O1 | 7.3 ± 0.6 |
| CC(C)C=C=CC(=O)Cl | 17.6 ± 0.6 |
| CC(C)=C=CCC(=O)Cl | 18.1 ± 0.6 |
| C[C@H]1C[C@]12C=C[C@H](Cl)O2 | 22.6 ± 0.6 |
| CC(C)C(=O)C=C=CCl | 27.2 ± 0.6 |

---

| isomer | energy |
|---|---|
| O=C(CBr)OCc1ccncc1 | 0.0 |
| O/C(=C/Br)OCc1ccncc1 | 27.7 ± 0.8 |
| C=C1C=CN=CC1OC(=O)CBr | 30.2 ± 0.8 |
| O[C@]1(CBr)OC=C2C=CN=C[C@@H]21 | 31.2 ± 0.8 |
| Br/C=C1/OCC2(C=CN=CC2)O1 | 45.9 ± 0.8 |
| BrC[C@]12OCC3=C[C@H](N=C[C@H]31)O2 | 55.6 ± 0.9 |

---

| isomer | energy |
|---|---|
| B[C@H]1COC[C@@H]1C | 0.0 |
| B[C@H]1COC[C@H]1C | 1.9 ± 0.5 |
| BCCOCC=C | 18.9 ± 0.5 |
| [BH3-]C/C=[O+]/CC=C | 36.2 ± 0.5 |